Calculated reactions and barriers (gas phase, no zero-point energy; products apart; ±2 kJ/mol)

C=CC/[N:1]=C(\OC)[NH2:2] → C=CC[NH:1]C(OC)=[NH:2] ([1,3] hydrogen shift): broken N2–H3; formed N1–H3; activation energy 195 kJ/mol, reaction energy -24 kJ/mol

C=C[CH2:1]/N=C(/N)[O:2][CH3:3] → C=C/[CH:1]=N/C(N)=[O:2].[CH4:3] (loss of methane): broken C1–H4, O2–C3; formed C3–H4; activation energy 269 kJ/mol, reaction energy -74 kJ/mol

C=C[CH2:1]/N=C(/N)[O:2][CH3:3] → C=C/[CH:1]=N\C(N)=[O:2].[CH4:3] (loss of methane): broken C1–H4, O2–C3; formed C3–H4; activation energy 279 kJ/mol, reaction energy -60 kJ/mol

N/C(=N/C[CH:2]=[CH2:1])[O:3][CH3:4] → NC1=NC[CH:2]([CH2:1][CH3:4])[O:3]1 (rearrangement): broken O3–C4; formed C1–C4, C2–O3; activation energy 331 kJ/mol, reaction energy -129 kJ/mol